Calculated reactions (electronic energies, gas phase; reactants and products apart; closed-shell steps only; machine-learned potential)

reactant: C[C:1]#[N:2].C[N:3]=[N+]=[N-:4]
product: C[c:1]1[n:2][n:4]n[n:3]1C
bonds: formed C1–N3, N2–N4
reaction energy: -27.2 ± 0.5 kcal/mol
barrier: 26.5 ± 0.5 kcal/mol

reactant: C[C:1]#[N:2].C[N:3]=[N+]=[N-:4]
product: C[c:1]1[n:2][n:3](C)n[n:4]1
bonds: formed C1–N4, N2–N3
reaction energy: -30.4 ± 0.5 kcal/mol
barrier: 30.5 ± 0.5 kcal/mol

reactant: CC(NS)[CH:3]=[O:4].ClC1CC(=[NH:1])[CH2:2]1
product: C[C@H](NS)[C@@H:3]([NH:1]C1=[CH:2][C@H](Cl)C1)[OH:4]
bonds: broken C2–H5; formed N1–C3, H5–O4
reaction energy: -12.7 ± 0.8 kcal/mol
barrier: 26.7 ± 0.8 kcal/mol

reactant: C[CH:3](C=[O:4])NS.ClC1C[C:2](=[NH:1])C1
product: C/[C:3](=C\[O:4][C@:2]1([NH2:1])C[C@@H](Cl)C1)NS
bonds: broken C3–H5; formed N1–H5, C2–O4
reaction energy: -9.5 ± 0.8 kcal/mol
barrier: 27.9 ± 0.8 kcal/mol

reactant: CC(C=O)[NH:3]S.ClC1C[C:2](=[NH:1])C1
product: C[C@@H](C=O)[N:3](S)[C@:2]1([NH2:1])C[C@@H](Cl)C1
bonds: broken N3–H4; formed N1–H4, C2–N3
reaction energy: -17.2 ± 0.8 kcal/mol
barrier: 40.9 ± 0.8 kcal/mol

reactant: OCCC[C:1]#[N:2].c1c[cH:4]cn[cH:3]1
product: OCCC[C:1]1=[N:2][C@@H:3]2C=C[C@H:4]1C=N2
bonds: formed C1–C4, N2–C3
reaction energy: 16.7 ± 0.9 kcal/mol
barrier: 42.4 ± 0.9 kcal/mol

reactant: OCCC[C:1]#[N:2].c1c[cH:4]nc[cH:3]1
product: OCCC[C:1]1=[N:2][C@@H:3]2C=C[C@H:4]1N=C2
bonds: formed C1–C4, N2–C3
reaction energy: 18.9 ± 0.8 kcal/mol
barrier: 43.4 ± 0.8 kcal/mol

reactant: OCC[CH2:1]C#[N:2].c1c[cH:4][cH:3]cn1
product: OCC[CH:1]=C=[N:2][CH:3]1C=NC=C[CH2:4]1
bonds: broken C1–H5; formed N2–C3, H5–C4
reaction energy: 41.4 ± 0.9 kcal/mol
barrier: 66.0 ± 0.8 kcal/mol

reactant: N#CCC[CH2:1]O.c1c[cH:3]cn[cH:2]1
product: N#CCC[C@H:1](O)[C@@H:2]1C=C[CH2:3]C=N1
bonds: broken C1–H4; formed C1–C2, H4–C3
reaction energy: 3.9 ± 0.8 kcal/mol
barrier: 69.8 ± 0.9 kcal/mol

reactant: N#CC[CH2:1]CO.c1c[cH:3]cn[cH:2]1
product: N#CC[C@H:1](CO)[C@@H:2]1C=C[CH2:3]C=N1
bonds: broken C1–H4; formed C1–C2, H4–C3
reaction energy: 7.6 ± 0.8 kcal/mol
barrier: 72.2 ± 0.9 kcal/mol

reactant: C[C:1]#[N:2].O[OH:3]
product: C[C:1](=[NH:2])[O:3]O
bonds: broken O3–H4; formed C1–O3, N2–H4
reaction energy: -13.4 ± 0.3 kcal/mol
barrier: 48.4 ± 0.4 kcal/mol

reactant: C([CH3:1])#[N:2].OO
product: C(=[CH2:1])=[NH:2].OO
bonds: broken C1–H3; formed N2–H3
reaction energy: 27.9 ± 0.3 kcal/mol
barrier: 68.8 ± 0.4 kcal/mol

reactant: O[OH:4].[CH3:1][C:2]#[N:3]
product: O[O:4][CH3:1].[C-:2]#[NH+:3]
bonds: broken C1–C2, O4–H5; formed C1–O4, N3–H5
reaction energy: 30.8 ± 0.3 kcal/mol
barrier: 98.6 ± 0.3 kcal/mol

reactant: N#[C:2][CH3:1].O[OH:3]
product: N#[C:2][O:3]O.[CH4:1]
bonds: broken C1–C2, O3–H4; formed C1–H4, C2–O3
reaction energy: 21.2 ± 0.3 kcal/mol
barrier: 106.4 ± 0.4 kcal/mol